Calculated relative energies of isomers, kcal/mol (gas phase, no zero-point energy; best shapes found; machine-learned potential, ±0.6 kcal/mol)

FC(F)(F)CC=C=S < FC(F)(F)/C=C\C=S < FC1C=C(S)C1(F)F < FC(F)(F)C1C=C1S < FC(F)(F)CC1=CS1
0, 2, 17, 28, 29